Calculated relative energies of isomers, kcal/mol (electronic energies, gas phase; best shapes found; from a machine-learned potential, ±0.5 kcal/mol)

| isomer | energy |
|---|---|
| O=CN=C=CC=S | 0.0 |
| O=CNC#CC=S | 6.5 |
| O/C=N/C#CC=S | 13.2 |
| O=CN=C=C=CS | 15.7 |
| S=Cc1[c-][nH+]co1 | 19.7 |

| isomer | energy |
|---|---|
| C=C(C=N)C=S | 0.0 |
| N=CC1=CSC1 | 0.1 |
| S=CC1=CNC1 | 13.4 |
| S/C=C1/C=NC1 | 14.8 |
| S/C=C1\C=NC1 | 15.6 |